Lowest calculated barriers found (gas phase, electronic energies; products apart; closed-shell steps only; from a machine-learned potential, ±0.6 kcal/mol)

# CBN(C)COC(C)=C=O
1. C=C=C=O.CBN(C)CO; Ea = 75.4 kcal/mol, ΔE 22.5 kcal/mol

# COCC(C)(C)C(CS)OC
1. CO.COCC(C)(C)/C=C/S; Ea = 65.1 kcal/mol, ΔE 15.5 kcal/mol

# CN[C@@](C)(S)[C@H](C)O
1. C[NH2+][C@@](C)([S-])[C@H](C)O; Ea = 29.0 kcal/mol, ΔE 12.8 kcal/mol
2. CC=O.C[C]NC.S; Ea = 57.2 kcal/mol, ΔE 64.7 kcal/mol
3. CC(O)C(C)(C)NS; Ea = 90.4 kcal/mol, ΔE 3.7 kcal/mol

# C=C(N)/C=C/CBr
1. NC1=CC(CBr)C1; Ea = 42.9 kcal/mol, ΔE 7.6 kcal/mol
2. C=C/C=C(/N)CBr; Ea = 49.0 kcal/mol, ΔE -0.1 kcal/mol
3. CC(=N)/C=C/CBr; Ea = 64.3 kcal/mol, ΔE -2.9 kcal/mol
4. C/C(N)=C\C=C/Br; Ea = 74.9 kcal/mol, ΔE -1.5 kcal/mol
5. C/C(N)=C/C=C\Br; Ea = 83.1 kcal/mol, ΔE -2.0 kcal/mol